Calculated reactions, lowest barriers found (gas phase, electronic energies; relative to separate molecules; products apart, ions in contact; closed-shell steps only; from a machine-learned potential)

{"reactant": "CNC(C)(F)CC=O", "reactions_kj_mol": [{"product": "C/N=C(\\C)CC=O.F", "barrier": 140, "reaction_energy": 61, "error": 2, "type": "loss of hydrogen fluoride"}, {"product": "CN/C(C)=C/C=O.F", "barrier": 153, "reaction_energy": 38, "error": 2, "type": "loss of hydrogen fluoride"}, {"product": "C=C(CC=O)NC.F", "barrier": 176, "reaction_energy": 68, "error": 2, "type": "loss of hydrogen fluoride"}, {"product": "C/N=C(/C)F.C=CO", "barrier": 191, "reaction_energy": 107, "error": 2}, {"product": "CNC(C)(F)/C=C/O", "barrier": 290, "reaction_energy": 35, "error": 2, "type": "[1,3] hydrogen shift"}, {"product": "C[C@]1(F)C[C@@H](O)CN1", "barrier": 339, "reaction_energy": -45, "error": 2}, {"product": "C.C/N=C(\\F)CC=O", "barrier": 443, "reaction_energy": 68, "error": 2, "type": "loss of methane"}]}


{"reactant": "CC1(C)C=CCC(O)=C1O", "reactions_kj_mol": [{"product": "CC1(C)C=CCC(=O)C1O", "barrier": 249, "reaction_energy": -38, "error": 2}, {"product": "CC1(C)C=CCC(O)C1=O", "barrier": 253, "reaction_energy": -34, "error": 2}, {"product": "C.Cc1cccc(O)c1O", "barrier": 292, "reaction_energy": -61, "error": 2, "type": "loss of methane"}, {"product": "CC1(C)C=CC=C=C1O.O", "barrier": 368, "reaction_energy": 228, "error": 2, "type": "loss of water"}]}


{"reactant": "C=C=C=NC(=O)CCl", "reactions_kj_mol": [{"product": "C=C1[C]N=C(CCl)O1", "barrier": 138, "reaction_energy": 98, "error": 9, "type": "ring closure (ring of 5)"}, {"product": "ClCC1=NC#CCO1", "barrier": 187, "reaction_energy": 153, "error": 2, "type": "ring closure (ring of 6)"}, {"product": "C=C(C#N)C(=O)CCl", "barrier": 190, "reaction_energy": -161, "error": 2, "type": "[1,3] shift of a group"}, {"product": "C=CC#N.O=C=CCl", "barrier": 193, "reaction_energy": -19, "error": 2}, {"product": "C=C=C=N/C(O)=C\\Cl", "barrier": 275, "reaction_energy": 56, "error": 2, "type": "[1,3] hydrogen shift"}]}


{"reactant": "Cc1cc(=S)n(N)o1.N=C=C=C=CO", "reactions_kj_mol": [{"product": "C[C@]12NC#C/C(=C/O)[C@H]1C(=S)N(N)O2", "barrier": 121, "reaction_energy": -18, "error": 4, "type": "[4+2] cycloaddition"}, {"product": "C=C1C=C([S-])N(N)O1.N=CC#CC=[OH+]", "barrier": 169, "reaction_energy": 99, "error": 9, "type": "hydrogen transfer between molecules"}]}